Easiest computed reactions found for Clc1ccc(C2=CCC2)cc1, by partner (gas phase, no zero-point energy; relative to separate molecules)

formaldehyde oxide: Clc1ccc([C@]23CC[C@H]2OOC3)cc1, barrier -0.09 ± 0.04 eV, ΔE -2.99 ± 0.04 eV
ozone: Clc1ccc([C@]23CC[C@H]2OOO3)cc1, barrier -0.01 ± 0.04 eV, ΔE -2.67 ± 0.04 eV
diazomethane: Clc1ccc([C@]23CC[C@H]2CN=N3)cc1, barrier 0.60 ± 0.04 eV, ΔE -1.69 ± 0.04 eV
phosphaethene: ClC1=C[C@H]2PC[C@H]3CCC3=C2C=C1, barrier 0.66 ± 0.04 eV, ΔE -0.80 ± 0.04 eV
formonitrile oxide: ClC1=C[C@H]2C=NO[C@@]2(C2=CCC2)C=C1, barrier 0.88 ± 0.04 eV, ΔE -0.37 ± 0.04 eV
1,3-butadiene: Clc1ccc([C@]23CC=CC[C@H]2CC3)cc1, barrier 0.90 ± 0.05 eV, ΔE -1.82 ± 0.05 eV
nitrone: CN1C[C@H]2C(C3=CCC3)=CC=C(Cl)[C@H]2O1, barrier 1.10 ± 0.05 eV, ΔE -0.04 ± 0.05 eV
cyclopentadiene: ClC1=C[C@H]2[C@@H]3C=C[C@@H](C3)[C@@]2(C2=CCC2)C=C1, barrier 1.31 ± 0.05 eV, ΔE 0.33 ± 0.05 eV
formic acid: O=COC1(c2ccc(Cl)cc2)CCC1, barrier 1.71 ± 0.04 eV, ΔE -0.67 ± 0.04 eV
hydrogen cyanide: N=CC1(c2ccc(Cl)cc2)C=CC1, barrier 1.72 ± 0.04 eV, ΔE -0.18 ± 0.04 eV
methanethiol: CSC1(c2ccc(Cl)cc2)CCC1, barrier 1.72 ± 0.10 eV, ΔE -1.05 ± 0.04 eV
hydrogen fluoride: FC1(c2ccc(Cl)cc2)CCC1, barrier 1.96 ± 0.04 eV, ΔE -0.64 ± 0.04 eV